Easiest reactions found, calculated (gas phase, electronic energies; relative to separate molecules; products apart, ions in contact; closed-shell steps only; machine-learned potential)

**C/C=C(/C=C/C)CCl**
* C[C@@H]1C=C(CCl)[C@H]1C, activation energy 43 ± 1 kcal/mol   energy change 9 ± 1 kcal/mol
* C=CC(=C)/C=C/C.Cl, activation energy 48 ± 1 kcal/mol   energy change 19 ± 1 kcal/mol
* C=C/C=C(\CC)CCl, activation energy 74 ± 1 kcal/mol   energy change 1 ± 1 kcal/mol
* C=C/C=C(/CC)CCl, activation energy 89 ± 1 kcal/mol   energy change 2 ± 1 kcal/mol
**C/C(=C/O)NN.CC1NN=C1F**
* C/C(=N/N)[C@@H](O)[C@]1(F)NN[C@H]1C, activation energy 24 ± 1 kcal/mol   energy change -31 ± 1 kcal/mol
**C#CC(C)([OH2+])C(C)(C)O**
* C#CC(C)(O)C(C)(C)[OH2+], activation energy 1 ± 1 kcal/mol   energy change -3 ± 1 kcal/mol
* C=C1[OH+]C1(C)C(C)(C)O, activation energy 38 ± 1 kcal/mol   energy change -1 ± 1 kcal/mol
* C=C1[OH+]C(C)(C)C1(C)O, activation energy 40 ± 1 kcal/mol   energy change -8 ± 1 kcal/mol
**C=C[C@@H](C)[C@H](Cl)CN**
* C[C@@H]1CCNC[C@H]1Cl, activation energy 57 ± 1 kcal/mol   energy change -17 ± 1 kcal/mol
* C=CC(C)[C-](Cl)C[NH3+], activation energy 68 ± 1 kcal/mol   energy change 62 ± 1 kcal/mol
* C=CC(C)C(=C)Cl.N, activation energy 71 ± 1 kcal/mol   energy change 15 ± 1 kcal/mol
* C[C@@H]1[C@@H](C)C1(Cl)CN, activation energy 79 ± 2 kcal/mol   energy change 4 ± 1 kcal/mol
* C[C@@H]1[C@@H](CN)C[C@H]1Cl, activation energy 85 ± 2 kcal/mol   energy change 1 ± 1 kcal/mol
**COC(=O)CC(=[NH2+])c1ccc(F)cc1**
* COC1=CC(=[NH2+])C2(C=CC(F)=CC2)O1, activation energy 68 ± 1 kcal/mol   energy change 32 ± 1 kcal/mol
* C/[O+]=C(/C)O.N#Cc1ccc(F)cc1, activation energy 102 ± 1 kcal/mol   energy change 13 ± 1 kcal/mol
**O=C(Br)O/C=N/C1CO1**
* O=C(Br)OC1N=CCO1, activation energy 39 ± 1 kcal/mol   energy change -30 ± 1 kcal/mol
* O=C/C=N\COC(=O)Br, activation energy 49 ± 1 kcal/mol   energy change -16 ± 1 kcal/mol
* CC(=O)/N=C/OC(=O)Br, activation energy 63 ± 2 kcal/mol   energy change -35 ± 1 kcal/mol
**CC1(O)CN1/C=C/SC=O**
* CC(=O)C/N=C\CSC=O, activation energy 22 ± 1 kcal/mol   energy change -23 ± 1 kcal/mol
* C=C(O)C/N=C\CSC=O, activation energy 33 ± 1 kcal/mol   energy change -11 ± 1 kcal/mol
* CC(=O)CN/C=C/SC=O, activation energy 34 ± 1 kcal/mol   energy change -24 ± 1 kcal/mol
* CC(=O)N(C)/C=C/SC=O, activation energy 48 ± 1 kcal/mol   energy change -33 ± 1 kcal/mol
* C=C(O)CN/C=C/SC=O, activation energy 54 ± 1 kcal/mol   energy change -10 ± 1 kcal/mol
**CC(C)(O)C(C)([OH2+])C#N**
* CC(C)([OH2+])C(C)(O)C#N, activation energy 2 ± 1 kcal/mol   energy change -5 ± 1 kcal/mol
* CC1(C)[OH+]C1(C)C#N.O, activation energy 18 ± 1 kcal/mol   energy change 11 ± 1 kcal/mol
* CC(C)(O)C(C)(O)C#[NH+], activation energy 47 ± 1 kcal/mol   energy change -8 ± 1 kcal/mol
**O=C1PC1F**
* O=C(F)C=P, activation energy 26 ± 1 kcal/mol   energy change -35 ± 1 kcal/mol
* FC=P.[C-]#[O+], activation energy 27 ± 2 kcal/mol   energy change -14 ± 1 kcal/mol
* F/C=C1\OP1, activation energy 30 ± 2 kcal/mol   energy change 1 ± 1 kcal/mol
* FC1OC1=P, activation energy 38 ± 2 kcal/mol   energy change 5 ± 1 kcal/mol
* F.O=C1C=P1, activation energy 48 ± 1 kcal/mol   energy change -4 ± 1 kcal/mol
**[NH2+]=C(CCl)CC(=O)O**
* N=C(CCl)CC(O)=[OH+], activation energy 58 ± 1 kcal/mol   energy change 33 ± 1 kcal/mol
* [NH2+]=C(C=C(O)O)CCl, activation energy 58 ± 1 kcal/mol   energy change 6 ± 1 kcal/mol
* CC(=[NH2+])CCl.O=C=O, activation energy 65 ± 1 kcal/mol   energy change -10 ± 1 kcal/mol
* N=C(CCl)CC#[O+].O, activation energy 71 ± 1 kcal/mol   energy change 49 ± 1 kcal/mol
**CNN(C)C(F)N(C)S**
* C=NC(F)N(C)S.CN, activation energy 70 ± 1 kcal/mol   energy change -4 ± 1 kcal/mol
* CNNC(F)N(C)SC, activation energy 76 ± 1 kcal/mol   energy change -5 ± 1 kcal/mol
* C=N.C=NC(F)N(C)S.[H][H], activation energy 79 ± 1 kcal/mol   energy change 30 ± 1 kcal/mol
**COCC(C)([OH2+])C(C)(C)O**
* CC(=[OH+])C(C)(C)O.COC, activation energy 72 ± 1 kcal/mol   energy change 7 ± 1 kcal/mol